Reactions found by calculation (electronic energies, gas phase; reactants and products apart; closed-shell steps only; from a machine-learned potential)

C=C[CH:1]([OH:2])[CH2:3]C(COC(C)=O)=[O:4]>>C=C[CH:1]=[O:2].CC(=O)OCC(=[CH2:3])[OH:4]
broken C1-C3, O2-H5; formed O4-H5
energy change 91 ± 2 kJ/mol   activation energy 174 ± 2 kJ/mol

CC(=O)O[CH2:2]C(CC(O)[CH:3]=[CH2:4])=[O:1]>>CC(=O)O/[CH:2]=C1/CC(O)[CH2:3][CH2:4][O:1]1
broken C2-H5; formed O1-C4, C3-H5
energy change 8 ± 2 kJ/mol   activation energy 267 ± 2 kJ/mol

CC(=O)OCC([CH2:1]C(O)[CH:3]=[CH2:4])=[O:2]>>CC(=O)OCC1=[CH:1][C@H](O)[C@@H:3]([CH3:4])[O:2]1
broken C1-H5; formed O2-C3, C4-H5
energy change -11 ± 2 kJ/mol   activation energy 291 ± 2 kJ/mol

CC(=O)OCC([CH2:1]C(O)[CH:3]=[CH2:4])=[O:2]>>CC(=O)OCC1=[CH:1]C(O)[CH2:3][CH2:4][O:2]1
broken C1-H5; formed O2-C4, C3-H5
energy change -6 ± 2 kJ/mol   activation energy 296 ± 2 kJ/mol

C=C[CH:1]([OH:2])[CH2:3]C(=O)COC(C)=O>>C=C[CH:1]=[O:2].CC(=O)OCC(=O)[CH3:3]
broken C1-C3, O2-H4; formed C3-H4
energy change 53 ± 2 kJ/mol   activation energy 379 ± 2 kJ/mol

CSC#CN=[O:2].S=[CH:1]C1CN1>>C[S+]=C=C=N[O:2][C@H:1]([S-])[C@H]1CN1
formed C1-O2
energy change 45 ± 9 kJ/mol   activation energy 93 ± 9 kJ/mol

CNSC.F[C:2]1=C([OH:1])CS1>>CNSC.F[CH:2]1SCC1=[O:1]
broken O1-H3; formed C2-H3
energy change -63 ± 3 kJ/mol   activation energy 149 ± 3 kJ/mol

C[C:2](C1(C[CH3:1])CC1)=[C:3]=O>>C[C:2]1([CH:3]=O)C2(CC2)C[CH2:1]1
broken C1-H4; formed C1-C2, C3-H4
energy change 19 ± 2 kJ/mol   activation energy 278 ± 8 kJ/mol

CC[C:1]1(C(C)=C=O)[CH2:2][CH2:3]1>>CC[CH:1](C(C)=C=O)[CH:2]=[CH2:3]
broken C1-C3, C2-H4; formed C1-H4
energy change -15 ± 2 kJ/mol   activation energy 294 ± 2 kJ/mol

CC(=C=O)[C:2]1([CH2:1]C)C[CH2:3]1>>CC(=C=O)/[C:2](C[CH3:3])=[CH:1]\C
broken C1-H4, C2-C3; formed C3-H4
energy change -35 ± 2 kJ/mol   activation energy 304 ± 8 kJ/mol

CC[C:1]1([C:2](C)=C=[O:3])C[CH2:4]1>>CC[C:1]1=[CH:4]C1.C[C:2]#C[OH:3]
broken C1-C2, C4-H5; formed O3-H5
energy change 329 ± 2 kJ/mol   activation energy 364 ± 2 kJ/mol